Easiest reactions found, calculated (gas phase, no zero-point energy; products apart, ions in contact; closed-shell steps only)

{
 "reactant": "CCC1=C=CCC(=O)O1",
 "reactions_kj_mol": [
  {
   "product": "C=CC#CCC.O=C=O",
   "barrier": 110,
   "reaction_energy": -117,
   "error": 2,
   "type": "retro-[4+2] cycloaddition"
  },
  {
   "product": "C#CC(=O)CC.C=C=O",
   "barrier": 184,
   "reaction_energy": 65,
   "error": 2,
   "type": "retro-[4+2] cycloaddition"
  },
  {
   "product": "CC=C=C=CCC(=O)O",
   "barrier": 331,
   "reaction_energy": -58,
   "error": 9
  }
 ]
}


{
 "reactant": "OC1=NO[C]1",
 "reactions_kj_mol": [
  {
   "product": "N#CO.[C-]#[O+]",
   "barrier": 3,
   "reaction_energy": -441,
   "error": 2,
   "type": "retro-[2+2] cycloaddition"
  }
 ]
}


{
 "reactant": "CC(=O)NC(CCC#N)C(=O)O",
 "reactions_kj_mol": [
  {
   "product": "CC(=O)NCCCC#N.O=C=O",
   "barrier": 222,
   "reaction_energy": -19,
   "error": 4,
   "type": "loss of carbon dioxide"
  },
  {
   "product": "CC(=O)N1C(CCC#N)C1(O)O",
   "barrier": 260,
   "reaction_energy": 169,
   "error": 4
  },
  {
   "product": "C[C@@]1(O)N=C=CC[C@@H](C(=O)O)N1",
   "barrier": 268,
   "reaction_energy": 226,
   "error": 4
  },
  {
   "product": "CC(=O)NC(CC=C=N)C(=O)O",
   "barrier": 394,
   "reaction_energy": 110,
   "error": 4
  }
 ]
}


{
 "reactant": "CC[CH+]CC=O",
 "reactions_kj_mol": [
  {
   "product": "CC1CCC=[O+]1",
   "barrier": 10,
   "reaction_energy": -165,
   "error": 1
  },
  {
   "product": "C[CH+]CC.[C-]#[O+]",
   "barrier": 71,
   "reaction_energy": -34,
   "error": 1,
   "type": "loss of carbon monoxide"
  }
 ]
}


{
 "reactant": "CC1(SCBr)NP1",
 "reactions_kj_mol": [
  {
   "product": "C/C(=[NH+]/[PH-])SCBr",
   "barrier": 122,
   "reaction_energy": 38,
   "error": 2,
   "type": "ring opening"
  },
  {
   "product": "C=S.CC(=N)PBr",
   "barrier": 151,
   "reaction_energy": 17,
   "error": 2
  },
  {
   "product": "CPC(=N)SCBr",
   "barrier": 296,
   "reaction_energy": -38,
   "error": 9
  }
 ]
}


{
 "reactant": "N#CCC(C(=O)O)c1ccccc1",
 "reactions_kj_mol": [
  {
   "product": "N#CCCc1ccccc1.O=C=O",
   "barrier": 322,
   "reaction_energy": -25,
   "error": 4,
   "type": "loss of carbon dioxide"
  }
 ]
}


{
 "reactant": "O=C(O)CCc1ccncc1",
 "reactions_kj_mol": [
  {
   "product": "O[C@@]12CCC3=C[C@@H](N=C[C@@H]31)O2",
   "barrier": 303,
   "reaction_energy": 251,
   "error": 3
  },
  {
   "product": "OC(O)=CCc1ccncc1",
   "barrier": 313,
   "reaction_energy": 109,
   "error": 3,
   "type": "[1,3] hydrogen shift"
  },
  {
   "product": "C=C(O)OC1C=NC=CC1=C",
   "barrier": 324,
   "reaction_energy": 280,
   "error": 3,
   "type": "[3,3] sigmatropic shift"
  },
  {
   "product": "OC1(O)CC=C2C=CN=CC21",
   "barrier": 325,
   "reaction_energy": 165,
   "error": 3
  },
  {
   "product": "CCc1ccncc1.O=C=O",
   "barrier": 335,
   "reaction_energy": -19,
   "error": 3,
   "type": "loss of carbon dioxide"
  },
  {
   "product": "O=C(O)CCc1c[c-][nH+]cc1",
   "barrier": 375,
   "reaction_energy": 180,
   "error": 3,
   "type": "[1,2] hydrogen shift"
  }
 ]
}


{
 "reactant": "C#C/C(F)=C(\\N)OC",
 "reactions_kj_mol": [
  {
   "product": "C=C=C(F)C(=N)OC",
   "barrier": 168,
   "reaction_energy": -55,
   "error": 2,
   "type": "[1,5] hydrogen shift"
  },
  {
   "product": "C#CC(F)C(=N)OC",
   "barrier": 225,
   "reaction_energy": -43,
   "error": 2,
   "type": "[1,3] hydrogen shift"
  },
  {
   "product": "C#CC(C)(F)C(N)=O",
   "barrier": 265,
   "reaction_energy": -158,
   "error": 2,
   "type": "[1,3] shift of a group"
  },
  {
   "product": "COC(N)=C=C=CF",
   "barrier": 323,
   "reaction_energy": 26,
   "error": 2,
   "type": "[1,3] shift of a group"
  },
  {
   "product": "C=C=C(F)C1(N)CO1",
   "barrier": 333,
   "reaction_energy": 20,
   "error": 2
  }
 ]
}